Isomers, calculated energies in kcal/mol (electronic energies, gas phase; best shapes found; from a machine-learned potential, ±0.4 kcal/mol)

| isomer | energy |
|---|---|
| CC(C)C1=[O+][BH2-]1 | 0.0 |
| BC(O)=C(C)C | 2.0 |
| CC1(C=[OH+])[BH2-]C1 | 3.3 |